Isomers, calculated energies in kJ/mol (electronic energies, gas phase; best shapes found; machine-learned potential, ±1.6 kJ/mol)

CC(C)C(=O)COC=O < CC1(C)C(=O)COC1O < CC(C)=C(O)COC=O < CC(C)(C=O)C(=O)CO < C=C(C)C(O)OCC=O < CC(C)=C(O)OCC=O
0, 6, 28, 39, 116, 117

CCCC(=O)NCC < CCC/C(O)=N/CC < CC/C=C(\O)NCC < CC/C=C(\[O-])[NH2+]CC
0, 67, 107, 184